Hydrogen shift, calculated barrier and reaction energy (gas phase, electronic energies; closed-shell steps only; from a machine-learned potential, ±0.03 eV)

barrier, reaction energy in eV
COCC(C)C1CNNC1 | COC[C@H](C)[C@H]1[CH-]N[NH2+]C1 | 3.39 | +3.27
CC1CN(C)C1=N | CC1=C([NH-])[NH+](C)C1 | 3.53 | +1.82
CN1C[C@H](Br)O[C@H](Cl)C1 | C[NH+]1C[C-](Br)OC(Cl)C1 | 3.16 | +2.66
C/C=C1\BOCC1 | C/C=C1\[BH2-][O+]=CC1 | 2.93 | +1.69
CC1ONCNC1=S | CC1O[NH2+]CN=C1[S-] | 3.03 | +1.85
CCC1=NPC(C)CC1=O | CCC1=[N+]=P[C@H](C)C[C@@H]1[O-] | 2.42 | +2.39
C/C=C1\NC(=N)C(C)N1 | C/C=C1\[N-]C(=N)C(C)[NH2+]1 | 3.06 | +1.33
C=C1C=C(C)N(C)C1 | C=C1[CH-][N+](C)=C(C)C1 | 2.81 | +1.27
CC#CC1=NN(C)CO1 | CC#CC1[N-][N+](C)=CO1 | 2.73 | +1.23
NCC1=CNCC1=O | NCC1C=[NH+]C=C1[O-] | 2.47 | +1.08